Calculated reaction path (gas phase, electronic energies; from a machine-learned potential, ±0.7 kcal/mol)

CC1(F)C(Cl)=C1N=C=C=O → C/C(F)=C(/Cl)C#[N+]C#C[O-] (ring opening)

Reactant (Å):
C -1.6 0.7 1.0
C -0.1 0.8 0.8
F 0.3 2.1 0.4
C 0.9 0.0 1.6
Cl 1.6 -0.2 3.1
C 0.8 -0.3 0.3
N 1.2 -1.2 -0.7
C 0.7 -0.9 -1.9
C 0.9 -1.5 -3.1
O 0.8 -1.6 -4.2
H -1.9 -0.3 1.3
H -1.9 1.4 1.7
H -2.1 1.0 0.0

Transition state (Å), 13.4 kcal/mol above it:
C -1.8 0.8 1.0
C -0.3 1.0 1.0
F 0.0 2.3 1.0
C 0.7 0.0 1.4
Cl 2.0 0.2 2.5
C 0.5 -0.5 0.2
N 0.8 -1.2 -0.8
C 1.1 -1.0 -2.0
C 1.4 -1.8 -3.0
O 1.7 -2.1 -4.1
H -2.1 -0.3 1.1
H -2.2 1.3 1.9
H -2.2 1.2 0.1

Product (Å), at -27.8 kcal/mol:
C -1.7 1.4 0.7
C -0.3 1.5 1.2
F -0.1 2.5 2.0
C 0.8 0.7 0.8
Cl 2.3 0.9 1.5
C 0.6 -0.4 -0.1
N 0.6 -1.3 -0.8
C 0.4 -2.3 -1.6
C 1.2 -3.1 -2.2
O 1.7 -4.0 -2.8
H -1.8 0.5 -0.0
H -2.4 1.2 1.5
H -2.0 2.3 0.2

Changing bonds at start, saddle and product (Å; atoms numbered as listed): C2-C6 1.49, 1.85, 2.40